Calculated relative energies of isomers, kcal/mol (gas phase, no zero-point energy; best shapes found; from a machine-learned potential, ±0.6 kcal/mol)

| isomer | energy |
|---|---|
| Cc1ccc(CC(=O)[O-])cc1 | 0.0 |
| C=C([O-])Oc1ccc(C)cc1 | 31.4 |
| Cc1[c-]cc(CC(=O)O)cc1 | 47.2 |
| CC1=C[C@H]2OC([O-])=C[C@H]2C=C1 | 50.2 |

| isomer | energy |
|---|---|
| C/C(N)=C(\C)C#[N+][O-] | 0.0 |
| CC(=N)C(C)=C=NO | 6.8 |
| CC(=N)/C(C)=C\N=O | 8.4 |
| C=C(N)C(C)=C=NO | 11.8 |

| isomer | energy |
|---|---|
| CC1=NC(C)(F)SC1 | 0.0 |
| CC1=NC1(C)CSF | 53.6 |
| C=C(C)N(F)C(C)=S | 66.5 |
| CC1=CSC1(C)NF | 69.8 |
| C[C@]12CS[C@@]1(C)N2F | 78.8 |

| isomer | energy |
|---|---|
| CS/C(C)=C/CO | 0.0 |
| CS/C(C)=C\CO | 0.5 |
| COCCC(C)=S | 5.2 |
| CSC1(C)CCO1 | 5.9 |